Computed activation energies (gas phase, no zero-point energy; machine-learned potential)

COCC(=O)[C:1](C)([OH:2])[SH:3]>>COCC(=O)[C:1](C)=[S:3].[OH2:2]
broken C1-O2, S3-H4; formed O2-H4
Ea = 148 ± 3 kJ/mol

COC[C:1](C(C)(O)[SH:3])=[O:2]>>COC[C@:1]1([OH:2])[C@](C)(O)[S:3]1
broken S3-H4; formed C1-S3, O2-H4
Ea = 164 ± 3 kJ/mol

COCC(=O)[C:1](C)([OH:2])[SH:3]>>COCC(=O)[C:1](C)=[O:2].[SH2:3]
broken C1-S3, O2-H4; formed S3-H4
Ea = 190 ± 3 kJ/mol

COCC(=O)[C:1](O)([CH3:2])[SH:3]>>COCC(=O)[C:1](O)=[CH2:2].[SH2:3]
broken C1-S3, C2-H4; formed S3-H4
Ea = 263 ± 9 kJ/mol

CO[CH2:1]C(C(C)(O)S)=[O:2]>>CO/[CH:1]=C(\C(C)(O)S)[OH:2]
broken C1-H3; formed O2-H3
Ea = 292 ± 3 kJ/mol

CO[CH2:1][C:2](=O)[C:3](C)(O)[SH:4]>>CO[CH3:1].C[C:3](O)=[S:4].[O+]#[C-:2]
broken C1-C2, C2-C3, S4-H5; formed C1-H5
Ea = 300 ± 3 kJ/mol


O=C/C=C1\CC[NH:1][CH2:2][S:3]1>>O=C/C=C(\CC[N:1]=[CH2:2])[SH:3]
broken N1-H4, C2-S3; formed S3-H4
Ea = 163 ± 3 kJ/mol

O=C/C=C1/SC[NH:3][CH2:2][CH2:1]1>>O=C/C=C(/SC[N:3]=[CH2:2])[CH3:1]
broken C1-C2, N3-H4; formed C1-H4
Ea = 429 ± 3 kJ/mol